Lowest calculated barriers found (gas phase, no zero-point energy; reactants and products apart; machine-learned potential)

Reactions of COC(C)(N)C#CO[SiH3]

| product | barrier (kcal/mol) | reaction energy (kcal/mol) |
|---|---|---|
| CC(N)=C=C=O.CO[SiH3] | 38.7 ± 0.6 | -13.7 ± 0.6 |
| C=O.CC(N)=C=CO[SiH3] | 40.9 ± 0.7 | 5.3 ± 0.6 |
| COC(C)(N)/C=[C-]/[O+]=[SiH2] | 50.9 ± 0.7 | 41.5 ± 2.1 |
| CC(=N)C#CO[SiH3].CO | 51.7 ± 0.6 | 11.8 ± 0.6 |
| C#CO[SiH3].COC(C)=N | 58.2 ± 0.7 | 8.2 ± 0.6 |
| C.COC(=N)C#CO[SiH3] | 93.7 ± 2.1 | 5.7 ± 0.6 |

---

Reactions of FC1=N[C@@H]2C[C@H]12.O=C=C1CC1P

| product | barrier (kcal/mol) | reaction energy (kcal/mol) |
|---|---|---|
| O=C(C1=C(P)C1)N1[C@@H]2C[C@@H]2[C@@H]1F | 25.6 ± 0.8 | -30.7 ± 0.8 |
| O=C(C1=C(P)C1)[C@@]1(F)N[C@@H]2C[C@@H]21 | 33.8 ± 0.8 | -20.9 ± 0.9 |

---

Reactions of CN(CO)C(O)P

| product | barrier (kcal/mol) | reaction energy (kcal/mol) |
|---|---|---|
| CNCO.O=CP | 38.0 ± 0.5 | 15.2 ± 0.5 |
| C=O.CNC(O)P | 41.2 ± 0.5 | 18.7 ± 0.5 |
| CN(C=P)CO.O | 46.4 ± 0.5 | 3.6 ± 0.5 |
| C[NH+](CO)[C-](O)P | 75.5 ± 0.5 | 51.2 ± 0.5 |

---

Reactions of CC(S)(S)CN.N=NC(=O)CO

| product | barrier (kcal/mol) | reaction energy (kcal/mol) |
|---|---|---|
| CC(S)(CN)SN/N=C(\O)CO | 23.3 ± 0.8 | -19.8 ± 0.8 |

---

Reactions of O=NC1NC=CO1

| product | barrier (kcal/mol) | reaction energy (kcal/mol) |
|---|---|---|
| O=N/C=[NH+]/C=C\[O-] | 24.2 ± 0.5 | 1.5 ± 0.5 |
| N=O.c1cocn1 | 27.4 ± 0.6 | -0.1 ± 0.5 |
| O=CC1NC=NO1 | 32.2 ± 2.1 | -27.5 ± 0.5 |
| N=CC1OC=NO1 | 45.2 ± 0.6 | -20.5 ± 0.5 |
| N=CC1OC=[N+]1[O-] | 52.3 ± 0.5 | 16.4 ± 0.5 |

---

Reactions of C=C1C(=N)NC1(C)O

| product | barrier (kcal/mol) | reaction energy (kcal/mol) |
|---|---|---|
| C=C(C(=N)N)C(C)=O | 44.8 ± 0.6 | -17.6 ± 0.6 |
| C=C=C(N)NC(C)=O | 70.4 ± 0.6 | -0.5 ± 0.6 |
| C=C(C#N)C(C)(N)O | 81.9 ± 0.6 | -14.9 ± 0.6 |